Calculated reaction energies (electronic energies, gas phase; relative to separate molecules; from a machine-learned potential, ±3 kJ/mol)

CNC.N#C/C=C/B(O)O

| product | reaction energy (kJ/mol) | kind |
|---|---|---|
| CN(C)C(C#N)CB(O)O | -75 | addition |